Calculated reaction energies (gas phase, no zero-point energy; relative to separate molecules; products apart, ions in contact; closed-shell steps only)

**CCSCCS.N=NC1=CCN1**

| product | reaction energy (kcal/mol) |
|---|---|
| CCSCC[S-].[NH2+]=NC1=CCN1 | +12.2 ± 0.8 |
| CCSCC[S-].N=NC1=[NH+]CC1 | +25.1 ± 2.2 |
| CC/[S+]=C\CS.[NH-]/N=C1\CCN1 | +33.1 ± 2.2 |
| CCSCCSC1CN/C1=N\N | -39.0 ± 0.8 |

* * *

**CCC(S)CN.FCC1CCO1**

| product | reaction energy (kcal/mol) |
|---|---|
| CCC(O)CF.CC[C@@H]1S[C@H]1N | -20.4 ± 0.8 |

* * *

**CCOC(C)(C#CN)C=O**

| product | reaction energy (kcal/mol) |
|---|---|
| CCO[C@@]1(C)C(=C=N)[C@@H]1O | +12.9 ± 0.7 |
| CC(=C=CN)C=O.CC=O | -3.6 ± 0.7 |
| CCOC1OC(N)=C=C1C | +1.3 ± 0.7 |
| CC(=C=C=N)C=O.CCO | +12.5 ± 0.7 |
| CCOC(C)(C=O)C=C=N | -12.8 ± 0.7 |

* * *

**C=NC1C=CS1.CCNC=O**

| product | reaction energy (kcal/mol) |
|---|---|
| C=N[C@@H]1C[C@@H](O/C=N\CC)S1 | -3.2 ± 0.8 |
| C=NC1=CC(OCNCC)S1 | +8.9 ± 0.8 |

* * *

**S=CC1=CC1.[SiH3]/C=C1/CN1**

| product | reaction energy (kcal/mol) |
|---|---|
| [SiH3]C(SCC1=CC1)C1=NC1 | -23.0 ± 0.7 |
| [SiH3][C@@H]1[C@@H]2CC2=CS[C@@]12CN2 | -55.2 ± 0.7 |
| C(S[SiH2]/C=C1/CN1)=C1CC1 | -57.8 ± 0.7 |
| S/C=C1/CC1[SiH2]/C=C1/CN1 | -46.8 ± 0.7 |
| [SiH3]C[C@@]1([C@@H]2CC2=C=S)CN1 | -49.1 ± 0.7 |

* * *

**C=C1CCNC1=C**

| product | reaction energy (kcal/mol) |
|---|---|
| C1CC2=C(CC2)N1 | +25.3 ± 0.5 |
| C=C1CCN=C1C | -9.6 ± 0.5 |

* * *

**FC([SiH3])C1=COSO1**

| product | reaction energy (kcal/mol) |
|---|---|
| O=C/C(=[O+]\[S-])C(F)[SiH3] | +16.9 ± 2.1 |
| F[SiH2]CC1=COSO1 | -59.1 ± 0.6 |
| FC=C=COSO[SiH3] | -8.4 ± 0.6 |
| F.[SiH2]=CC1=COSO1 | +21.5 ± 0.6 |

* * *

**CC(=N)CC=O.CP(F)C(N)S**

| product | reaction energy (kcal/mol) |
|---|---|
| CC(=N)C[C@@H](O)N[C@@H](S)P(C)F | -14.7 ± 0.8 |

* * *

**N=C=C(O)C1=NS1**

| product | reaction energy (kcal/mol) |
|---|---|
| N=C1SN=C=C1O | +1.5 ± 2.1 |
| N#C/C(O)=C1\NS1 | -18.0 ± 0.5 |
| N=C=C(O)N=C=S | -31.9 ± 0.5 |
| [NH2+]=C=C([O-])C1=NS1 | +15.2 ± 0.5 |

* * *

**C=C=NN(C)C(=C)N=C**

| product | reaction energy (kcal/mol) |
|---|---|
| C=N/C(CCC#N)=N/C | -55.9 ± 0.6 |
| C=C=NN(C)C1=NCC1 | -5.8 ± 0.7 |
| C=[N+]=C1CC(=C)[N-]N1C | -25.7 ± 0.6 |

* * *

**O=CCOC1=NCC1**

| product | reaction energy (kcal/mol) |
|---|---|
| O/C=C\OC1=NCC1 | +4.2 ± 0.6 |
| OC1COC2=CCN21 | +16.0 ± 0.6 |
| C=C.N#COCC=O | +21.9 ± 0.6 |
| O=C1COC12CCN2 | +5.7 ± 0.6 |
| O/C=C/OC1=NCC1 | +10.0 ± 0.6 |
| O=CCOC1=CCN1 | +15.9 ± 0.6 |

* * *

**C#CSN(CF)C(C)N**

| product | reaction energy (kcal/mol) |
|---|---|
| C/C(N)=N/CF.C=C=S | -17.6 ± 0.6 |
| C=C=S.CC(N)/N=C/F | -9.6 ± 0.6 |
| C#CSNCF.CC=N | +16.4 ± 0.6 |